Isomers, calculated energies in kcal/mol (gas phase, electronic energies; best shapes found; from a machine-learned potential)

CP1(=O)NCC1N  0.0
CP1NCC(N)O1  4.1 ± 0.5
CP(O)NCC=N  10.7 ± 0.5
CP(O)N/C=C/N  12.6 ± 0.5
CP([O-])/[NH+]=C/CN  24.0 ± 0.5

---

C=C1CC[C@@H](Br)[C@]1(C)O  0.0
C=C(CCCBr)C(C)=O  2.7 ± 0.6
C[C@@]12CC[C@@H](Br)[C@]1(C)O2  3.7 ± 0.6
C/C(O)=C(\C)C/C=C/Br  16.8 ± 0.6

---

C=C/C(=N\CO)OC  0.0
C=C/C(=N\OC)OC  34.4 ± 0.6
CC/C=C(\N=O)OC  44.5 ± 0.6
COC1=CCN1OC  60.8 ± 0.6

---

CC(P)/C(O)=N/CBr  0.0
C[C@@H]1PN(CBr)[C@@H]1O  0.0
C[C@@H]1P[C@]1(O)NCBr  9.2 ± 0.6

---

CC(=O)OC(=O)F  0.0
O=CCOC(=O)F  15.4 ± 0.5
O=C(F)OC1CO1  33.9 ± 0.5
C=COOC(=O)F  84.8 ± 0.5

---

CCC1=NC=C(C)C1(C)O  0.0
CC=C=N/C(CC)=C(\C)O  24.7 ± 2.1
CCC1=N[C][C@@H](C)[C@]1(C)O  61.5 ± 2.1

---

C1NP2OC2CO1  0.0
O=CP1COCN1  6.0 ± 0.5
C=NP(C=O)CO  18.9 ± 0.5
N=COC/P=C\O  20.6 ± 0.5
OC1N2COCP12  22.8 ± 0.5

---

CCC#CNC(N)=O  0.0
CCC=C=NC(=N)O  10.3 ± 0.6
CCC#CNC(=N)O  15.2 ± 0.6
CCc1[c-][nH+]c(O)[nH]1  27.9 ± 0.6

---

CC(=N)C(O)N=C=O  0.0
C/C(N)=C(\O)N=C=O  4.5 ± 0.6
N=C1CC(O)=NC1O  5.4 ± 0.6

---

O=C1NOCC1CCl  0.0
C=C(CON)C(=O)Cl  17.2 ± 0.6
NOC/C(C=O)=C\Cl  27.4 ± 0.6
NOCC(=C=O)CCl  28.3 ± 0.6